Loss of formic acid, calculated (gas phase, no zero-point energy; products apart; closed-shell steps only)

(reaction energy, barrier; kcal/mol)
- CC(O)(C=O)OO → CC(=O)O.O=CO: -79.7 ± 0.3, 41.6 ± 2.0
- CCC(O)=C=C(CC)C(O)O → CCC#CC(O)CC.O=CO: 5.8 ± 0.5, 43.4 ± 0.5
- OC(O)C1C=CP1Cl → ClP1C=CC1.O=CO: 1.6 ± 0.6, 38.2 ± 0.6
- CCCC(F)OC=O → CC/C=C/F.O=CO: 21.7 ± 0.6, 55.8 ± 0.6
- CCC(O)=C=C(CC)C(O)O → CCC=C=C(O)CC.O=CO: 3.7 ± 0.4, 81.8 ± 0.5
- C=CC#CC(C)(NO)OC=O → C=CC#C/C(C)=[NH+]/[O-].O=CO: 4.1 ± 0.8, 19.9 ± 0.8